Easiest calculated reactions found for CC1=CC(=O)OC1=O, by partner (gas phase, no zero-point energy; relative to separate molecules; from a machine-learned potential)

| partner | products | barrier (kcal/mol) | reaction energy (kcal/mol) |
|---|---|---|---|
| methylborane | CB[C@H]1C(=O)OC(=O)[C@@H]1C | 0.0 ± 0.7 | -30.8 ± 0.7 |
| dimethylamine | C/C(=C/C(=O)O)C(=O)N(C)C | 15.9 ± 0.8 | -16.8 ± 0.8 |
| hydrogen chloride | CC1=CC(O)(Cl)OC1=O | 25.8 ± 0.6 | 4.5 ± 0.6 |
| hydrazine | C/C(=C/C(=O)O)C(=O)NN | 26.1 ± 0.7 | -16.7 ± 0.7 |
| pyridine | C[C@]12C(=O)OC(=O)[C@H]1[C@H]1C=C[C@@H]2N=C1 | 26.4 ± 1.0 | -3.7 ± 1.0 |
| methyl vinyl ether | C=C1C(=O)OC(=O)[C@H]1[C@@H](C)OC | 33.4 ± 0.5 | -18.9 ± 0.5 |
| formic acid | CC1(OC=O)CC(=O)OC1=O | 35.1 ± 0.5 | -9.3 ± 0.4 |
| ethanol | CCOC1(O)C=C(C)C(=O)O1 | 36.7 ± 0.5 | -6.1 ± 0.5 |
| hydrogen cyanide | C=C1C(=O)OC(=O)C1C=N | 37.4 ± 0.7 | -2.6 ± 0.7 |